Calculated reactions, lowest barriers found (electronic energies, gas phase; relative to the pair in contact; products in contact; from a machine-learned potential)

product, barrier, reaction energy (kcal/mol)

COC(=O)OCS(C)=O.C[S-]
COC([O-])(OCS(C)=O)SC	2.8 ± 0.8	0.4 ± 0.8
COC(=O)OCSC.CS[O-]	29.6 ± 0.8	-3.4 ± 0.8
CS(=O)COC(=O)[O-].CSC	49.6 ± 0.8	-29.7 ± 0.8

---

CCCOC(=O)OC.[OH-]
C=CC.COC(=O)[O-].O	10.1 ± 0.4	-38.7 ± 0.4
CCCO.COC(=O)[O-]	10.9 ± 0.4	-46.1 ± 0.4
CC[CH-]OC(=O)OC.O	11.0 ± 0.4	10.7 ± 0.4
O.[CH2-]OC(=O)OCCC	11.3 ± 0.4	9.9 ± 0.4

---

CCOC(=O)OC.[BH4-]
B.C.CCOC(=O)[O-]	20.9 ± 0.6	-7.1 ± 0.6
[BH3-]OC(OC)OCC	36.2 ± 0.6	-13.1 ± 0.6
COC=O.[BH3-]OCC	36.4 ± 0.6	-13.3 ± 0.6
CCO.[BH3-]C(=O)OC	45.0 ± 0.6	-18.4 ± 0.6
CO.[BH3-]C(=O)OCC	46.7 ± 0.6	-17.6 ± 0.6

---

COC(=O)OCCC(C)=O.[Cl-]
CC(=O)CCOC(=O)[O-].CCl	17.5 ± 0.8	0.7 ± 0.8
C=CC(C)=O.COC(=O)O.[Cl-]	26.6 ± 0.8	-11.9 ± 0.8
C=C.CC(=O)Cl.COC(=O)[O-]	50.8 ± 0.8	17.5 ± 0.8
CC(=O)CCCl.COC(=O)[O-]	55.0 ± 0.8	0.9 ± 0.8
C=C(C)[O-].COC(=O)OCCl	78.9 ± 0.8	41.9 ± 0.8

---

CO.[C-]#CC(C)=N
COC=C=C(C)[NH-]	24.3 ± 0.5	2.1 ± 0.5

---

COC(=O)OC.[F-]
COC([O-])(F)OC	0.5 ± 0.5	-2.3 ± 0.5
CF.COC(=O)[O-]	9.3 ± 0.5	-19.9 ± 0.5
COC(=O)CO.[F-]	62.3 ± 0.5	-14.8 ± 0.5

---

COC(=O)OCC(C)(C)C.[CH2-]C#N
COC([O-])(CC#N)OCC(C)(C)C	4.8 ± 0.9	-13.4 ± 0.9
CC(C)(C)COC(=O)[O-].CCC#N	14.4 ± 0.9	-50.3 ± 0.9
CC#N.[CH2-]C(C)(C)COC(=O)OC	30.8 ± 0.9	30.2 ± 0.9
CC(C)(C)CCC#N.COC(=O)[O-]	45.0 ± 0.9	-47.6 ± 0.9

---

COC(=O)OCc1cccs1.[Cl-]
COC(=O)[O-].ClCc1cccs1	23.8 ± 0.8	7.3 ± 0.8
C=C1SC=CC1Cl.COC(=O)[O-]	38.0 ± 0.8	23.6 ± 0.8
COC(=O)OC/C(Cl)=C\C=C/[S-]	60.2 ± 0.8	31.4 ± 0.9
COC(=O)OC=C=C/C=C\[S-].Cl	61.8 ± 0.8	61.0 ± 0.8
COC(=O)OCC#C/C=C\[S-].Cl	64.5 ± 0.8	56.7 ± 0.8
CCl.O=C([O-])OCc1cccs1	65.7 ± 0.8	5.3 ± 0.9
COC(=O)OCCl.[c-]1cccs1	106.6 ± 0.9	62.8 ± 0.8

---

COC(=O)OCCF.O=N[O-]
COC(=O)OCCON=O.[F-]	30.6 ± 0.8	15.7 ± 0.8
CO[C-]=O.O=CCF.O=NO	83.5 ± 0.8	52.7 ± 0.8

---

C=[O+]C.COC(=O)OC[SiH3]
C=O.COC(=O)[O+](C)C[SiH3]	54.5 ± 0.7	6.3 ± 0.7
C=O.C[O+](C)C(=O)OC[SiH3]	54.6 ± 0.7	6.3 ± 0.7

---

COC(=O)COC(=O)OC.C[S-]
COC(=O)COC([O-])(OC)SC	9.4 ± 0.8	2.3 ± 0.8

---

C=C[O-].COC(=O)OCC(C)=O
C=CO.COC(=O)O/C=C(\C)[O-]	11.3 ± 0.5	8.1 ± 0.5
C=COC([O-])(OC)OCC(C)=O	11.8 ± 0.5	3.6 ± 0.5
C=COCC(C)=O.COC(=O)[O-]	54.6 ± 0.5	-16.8 ± 0.5
C=COC.CC(=O)COC(=O)[O-]	60.4 ± 0.5	-14.3 ± 0.5
COC(=O)O/C=C(\C)OCC[O-]	69.2 ± 0.5	30.9 ± 0.5